Easiest reactions found, calculated (gas phase, electronic energies; products apart; ±3 kJ/mol)

**N#C[C@]1(F)O[C@H](O)C[C@@H]1Br**
* N#C[C@@](O)(F)[C@@H](Br)CC=O, activation energy 204 kJ/mol, ΔE +27 kJ/mol
* N#CC(=O)[C@@H](Br)C[C@@H](O)F, activation energy 227 kJ/mol, ΔE +6 kJ/mol
* F.N#CC1=C(Br)CC(O)O1, activation energy 248 kJ/mol, ΔE +54 kJ/mol  (loss of hydrogen fluoride)
* Br.N#C[C@@]1(F)C=C[C@@H](O)O1, activation energy 260 kJ/mol, ΔE +80 kJ/mol  (loss of hydrogen bromide)
* N#C[C@]1(F)OC=C[C@@H]1Br.O, activation energy 300 kJ/mol, ΔE +81 kJ/mol  (loss of water)
* N=C1O[C@@H]2C[C@H](Br)[C@@]1(F)O2, activation energy 302 kJ/mol, ΔE +16 kJ/mol

* * *

**CC(C)(Cl)C(N)[SiH2]F**
* CC(C)=CN.F[SiH2]Cl, activation energy 149 kJ/mol, ΔE -45 kJ/mol
* CC(C)=C(N)[SiH2]F.Cl, activation energy 196 kJ/mol, ΔE +59 kJ/mol  (loss of hydrogen chloride)
* CC(C)(Cl)C([NH3+])[SiH-]F, activation energy 230 kJ/mol, ΔE +171 kJ/mol  ([1,3] hydrogen shift)
* CC(C)(Cl)C[SiH](N)F, activation energy 283 kJ/mol, ΔE -157 kJ/mol